Lowest calculated barriers found (electronic energies, gas phase; reactants and products apart; closed-shell steps only; from a machine-learned potential)

Start: CC/C=C/CN1NO1

| product | barrier (kcal/mol) | reaction energy (kcal/mol) |
|---|---|---|
| CC/C=C/C[N+](=N)[O-] | 27.4 ± 2.1 | -48.1 ± 0.6 |
| CC/C=C/C/N=[NH+]/[O-] | 28.6 ± 2.1 | -38.6 ± 0.6 |

Start: C=C(N)C1NCO1

| product | barrier (kcal/mol) | reaction energy (kcal/mol) |
|---|---|---|
| C=C(N)C=N.C=O | 36.4 ± 0.5 | 1.4 ± 0.5 |
| C=C(N)C=O.C=N | 38.5 ± 0.5 | -3.8 ± 0.5 |
| CC(=N)C1NCO1 | 65.8 ± 0.5 | -3.9 ± 0.5 |

Start: C=C(C)C(=O)C(CO)OC

| product | barrier (kcal/mol) | reaction energy (kcal/mol) |
|---|---|---|
| C=C(C)/C(O)=C\OC.C=O | 41.4 ± 0.4 | 33.1 ± 0.4 |
| CO[C@@H]1COC[C@@H](C)C1=O | 59.3 ± 0.4 | -8.2 ± 0.4 |
| COC1COC(C)(C)C1=O | 59.8 ± 0.4 | -9.8 ± 0.4 |
| CO[C@@H]1COC[C@H](C)C1=O | 60.4 ± 0.4 | -6.6 ± 0.4 |
| C=C(C)/C(O)=C(/CO)OC | 68.3 ± 0.4 | 11.4 ± 0.4 |

Start: C[C@@H](F)C(N)(N)[C@@H](O)C=O

| product | barrier (kcal/mol) | reaction energy (kcal/mol) |
|---|---|---|
| C[C@@H](F)C(=N)[C@@H](O)C=O.N | 60.4 ± 0.7 | 12.4 ± 0.7 |
| CCF.N=C(N)C(O)C=O | 86.9 ± 0.7 | 9.5 ± 0.7 |

Start: CB[C@]1(C)[C@H](C)[C@@H]1N

| product | barrier (kcal/mol) | reaction energy (kcal/mol) |
|---|---|---|
| CB[C@H](C)[C@H](C)C=N | 72.9 ± 0.6 | -6.4 ± 0.6 |

Start: CC1=COOO1.O=C(Cl)/N=N/Br

| product | barrier (kcal/mol) | reaction energy (kcal/mol) |
|---|---|---|
| C[C@@]12OOO[C@@H]1N(Br)N=C(Cl)O2 | 19.3 ± 0.8 | -26.4 ± 0.8 |

Start: Cl[C@@H]1P2OCO[C@]12Cl

| product | barrier (kcal/mol) | reaction energy (kcal/mol) |
|---|---|---|
| ClC1(Cl)C=POCO1 | 31.3 ± 2.1 | -12.8 ± 0.6 |
| Cl/C=C1\OCOP1Cl | 31.5 ± 2.1 | -32.6 ± 0.6 |

Start: CC/C=C(/C)C#CNS

| product | barrier (kcal/mol) | reaction energy (kcal/mol) |
|---|---|---|
| CCCC(C)=C=C=NS | 64.3 ± 0.6 | -2.9 ± 0.6 |